Easiest reactions found, calculated (electronic energies, gas phase; relative to separate molecules; products apart, ions in contact; closed-shell steps only; machine-learned potential, ±1.8 kJ/mol)

reaction, reaction energy, barrier (kJ/mol)
COC/[O+]=C(/C)CC(=O)O>>C[OH+]CO/C(C)=C/C(=O)O,94,148
COC/[O+]=C(/C)CC(=O)O>>C=O.COC(=[OH+])CC(C)=O,39,249
COC/[O+]=C(/C)CC(=O)O>>C=[OH+].COC(=O)CC(C)=O,60,280
NC#CCON>>C=C=CN.N=O,90,197
NC#CCON>>N=C=CCON,-55,312
C=CNS.N/C=C/Cl>>C[C@@H](NS)[C@@H](Cl)C=N,-100,122
C=CNS.N/C=C/Cl>>NC(CCl)C/C=N/S,-123,124
C=CNS.N/C=C/Cl>>N=CC(Cl)CCNS,-99,132